Calculated relative energies of isomers, kJ/mol (gas phase, no zero-point energy; best shapes found; machine-learned potential)

C#C/C(=C/F)CCC < C=C=C(CF)CC=C < C#C[C@]1(CF)C[C@@H]1C < C=C1[C@@H]2[C@H](C)[C@]12CF < CC1CC=C=C1CF
0, 10 ± 2, 28 ± 2, 73 ± 2, 137 ± 9